Loss of methane, calculated (electronic energies, gas phase; products apart, ions in contact; closed-shell steps only; machine-learned potential)

(barrier, reaction energy; kcal/mol)
C=CN1CONC1(C)NCO>>C.C=CN1CON=C1NCO  92.6 ± 0.8  2.3 ± 0.8
CP(C)CC(C)(N)O>>C.CP(C)CC(N)=O  78.2 ± 0.6  -4.9 ± 0.6
C=C[C@@H]1S[C@H](C)NC1=N>>C.C=CC1SC=NC1=N  98.6 ± 0.6  14.9 ± 0.6
C=C(F)C(=O)[SiH2]CC(C)O>>C.C=C(F)C(=O)[SiH2]CC=O  89.5 ± 0.7  10.7 ± 0.7
CCC(CN)C(C)(C)O>>C.CCC(CN)C(C)=O  89.9 ± 0.6  7.6 ± 0.6
CCC(C=[N+](C)C)[N+](=O)[O-]>>C.CCC(C#[N+]C)[N+](=O)[O-]  97.7 ± 0.7  24.3 ± 0.7
CC[C@@](F)(NC)[C@H](C)F>>C.CC[C@@]1(F)N[C@@]1(C)F  105.1 ± 2.1  25.2 ± 0.6
CC(C)([SiH3])C(C)(O)CN>>C.CC(C)([SiH3])C(=O)CN  83.5 ± 0.6  6.6 ± 0.6
C[C@]1(N)CN=N[C@@]1(C)[SiH3]>>C.CC1(N)C=NN=C1[SiH3]  76.8 ± 0.6  14.1 ± 0.6
CC/C(CO)=N\COC>>C.C=C(CO)/N=C/OC  81.7 ± 0.6  9.7 ± 0.6
CC/C(CS)=C(/C)NN>>C.C=C(CS)/C(C)=N/N  65.0 ± 0.6  6.0 ± 0.6
C=C(S)C(C)(O)Cl>>C.C=C(S)C(=O)Cl  90.6 ± 0.5  6.9 ± 0.5
C/C(=C\O)COC(C)(O)F>>C.C/C(=C\O)COC(=O)F  86.8 ± 0.7  0.6 ± 0.7
CC(C)(O)C(C)(N)O>>C.CC(C)(O)C(N)=O  83.4 ± 0.6  -3.3 ± 0.6
CCCN(CN)CN>>C.C=CN(CN)CN  97.3 ± 2.1  13.3 ± 0.6
C/C(C[SiH3])=C(/C)C(C)N>>C.C=C(C[SiH3])/C(C)=C/N  70.2 ± 0.6  13.0 ± 0.6
C/C=C/C(CC)=N/N>>C.C=C(/C=C/C)N=N  74.1 ± 0.6  28.0 ± 0.6